Retro-[4+2] cycloaddition: 12 computed examples (gas phase, electronic energies; products apart; closed-shell steps only; machine-learned potential, ±0.7 kcal/mol)

barrier, reaction energy in kcal/mol
CC1=C2C(=S)C(=O)SC12 → CC1=CC1=C=S.O=C=S: 32.9, +10.9
C=C1CN=NC/C1=C(\C)O → C=C=C=C(C)O.C=NN=C: 90.0, +55.9
ClC1=CCCON1 → C=CC(=N)Cl.C=O: 24.9, -12.1
CC1=C2CC2CN(C)C1 → C=C(C)C1=CC1.C=NC: 60.1, +34.7
NC(N)C1(F)C=COCS1 → C=S.NC(N)/C(F)=C/C=O: 42.1, +31.5
CC1(O)CCC=C=C1Br → C#C/C(Br)=C(/C)O.C=C: 49.5, +15.5
C=C=C1N=NCOC1(O)CC → C=C=C=NN=C.CCC(=O)O: 55.2, +11.9
CC1=C(S)CC(=O)ON1 → C=C(S)C(C)=N.O=C=O: 16.7, -40.7
CC1=C=C(Cl)SCO1 → C=O.CC#CC(=S)Cl: 21.8, +4.0
O=C1N=CO[C@@H]2C=C(Br)O[C@@H]12 → Brc1ccco1.O=C=NC=O: 31.5, -11.8
CS[C@@H]1[C@H](O)C=NC[C@H]1F → C=N/C=C/O.CS/C=C/F: 66.9, +45.5
CC1=C(O)SC=CO1 → C#C.CC(=O)C(O)=S: 55.1, +23.0